Calculated reaction energies (gas phase, no zero-point energy; closed-shell steps only; ±0.5 kcal/mol)

From CC1CC=C(Br)C(=O)C1
→ C=CC/C=C(/Br)C(=C)O: ΔE = 36.4 kcal/mol
→ O=C1C[C@@H]2CC[C@@]1(Br)C2: ΔE = -6.2 kcal/mol
→ CC1C=CC(Br)=C(O)C1: ΔE = 7.3 kcal/mol
→ C=C(C)C/C=C(/Br)C=O: ΔE = 28.3 kcal/mol

---

From CC/C=C\C1CS1
→ CC/C=C\C=C\S: ΔE = -0.5 kcal/mol
→ C/C=C/C=C/CS: ΔE = -1.9 kcal/mol
→ CC/C=C\CC=S: ΔE = 3.6 kcal/mol
→ CCC=C=CCS: ΔE = 14.5 kcal/mol
→ C/C=C/C=C/SC: ΔE = -0.8 kcal/mol